Isomers by computed energy, kJ/mol (gas phase, electronic energies; best shapes found; from a machine-learned potential, ±9 kJ/mol)

| isomer | energy |
|---|---|
| S=NC#C/C=C\S | 0 |
| S=NC1=C[C@H]2S[C@@H]12 | 16 |
| SS/N=C1/C2=CC21 | 118 |
| S=NC1=C2[C@@H]1[C@H]2S | 209 |